Partners for COC/C=C/[N+](=O)[O-]: lowest calculated barriers found (electronic energies, gas phase; relative to separate molecules; products apart, ions in contact; closed-shell steps only)

methylborane: CBC(CCOC)[N+](=O)[O-], barrier -0.1 ± 0.7 kcal/mol, ΔE -37.7 ± 0.7 kcal/mol
phosphine: COC/C=C/N(O)OP, barrier 38.8 ± 2.1 kcal/mol, ΔE -7.4 ± 0.6 kcal/mol
silane: COCCC([SiH3])[N+](=O)[O-], barrier 48.7 ± 0.6 kcal/mol, ΔE -29.9 ± 0.6 kcal/mol
hydrogen sulfide: COCC(S)C[N+](=O)[O-], barrier 51.6 ± 0.6 kcal/mol, ΔE -22.9 ± 0.6 kcal/mol
boron trifluoride: COC/C=C/F.O=NOB(F)F, barrier 56.2 ± 0.9 kcal/mol, ΔE +16.2 ± 0.8 kcal/mol
ethanol: CC[OH+]/C=C/COC.O=N[O-], barrier 65.7 ± 0.8 kcal/mol, ΔE +56.9 ± 0.8 kcal/mol